Calculated barriers for different R in [R]C(N)(O)CN (loss of ammonia) (gas phase, no zero-point energy; products apart; lowest routes found; from a machine-learned potential, ±0.6 kcal/mol)

R = propargyl: C#CCC(N)(O)CN → C#CCC(=O)CN.N

barrier relative to R = H, reaction energy (kcal/mol)
- tert-butyl  -2.8  +8.3
- propargyl  -2.5  +12.3
- difluoromethyl  -1.8  +16.1
- oxiranyl  -0.9  +12.1
- H  0.0  +13.0
- methoxymethyl  +2.8  +13.1
(R = H: 39.8 kcal/mol)